Calculated relative energies of isomers, kcal/mol (gas phase, electronic energies; best shapes found)

| isomer | energy |
|---|---|
| N#C/C(Br)=C(/O)C=N | 0.0 |
| N#CC(Br)C(=O)C=N | 4.8 ± 0.6 |
| N#C/C(Br)=C(/[O-])C=[NH2+] | 13.1 ± 0.6 |

| isomer | energy |
|---|---|
| C/C(=C\N)C(C)Cl | 0.0 |
| C=C(C)CC(N)Cl | 0.9 ± 0.5 |
| C/C(=C\N)CCCl | 2.5 ± 0.5 |
| C/C(Cl)=C(\C)CN | 5.2 ± 0.5 |
| C/C(Cl)=C(/C)CN | 5.5 ± 0.5 |
| C[C@@H]1C[C@]1(Cl)CN | 13.6 ± 0.5 |
| C[C@@]1(CN)C[C@@H]1Cl | 13.7 ± 0.5 |

| isomer | energy |
|---|---|
| S[C@@]12COC[C@@H]1CC=[O+]2 | 0.0 |
| COCC1C=COC1=[SH+] | 7.0 ± 0.6 |
| COCC1(S)C=CC=[O+]1 | 13.8 ± 0.6 |
| C1=CC2COC[SH+]C2O1 | 16.9 ± 0.7 |
| COCC(C#[S+])/C=C\O | 25.6 ± 0.6 |

| isomer | energy |
|---|---|
| CC1=C[C@H]2N[C@@H](N)[C@@H]1[SiH2]2 | 0.0 |
| CC(=C=CN)C([SiH3])C=N | 28.2 ± 0.6 |
| CC1=C=CN[C@@H](N)[C@@H]1[SiH3] | 38.6 ± 0.6 |
| CC1=C=C[N-][C@@H]([NH3+])[C@@H]1[SiH3] | 68.5 ± 0.6 |

| isomer | energy |
|---|---|
| COC(C)C(=O)C(O)O | 0.0 |
| COC(C)C(O)(O)C=O | 0.9 ± 0.4 |
| CO[C@@H](C)[C@]1(O)O[C@H]1O | 14.7 ± 0.4 |

| isomer | energy |
|---|---|
| C=C[C@@]1(N)CCO[C@@H](C)C1=N | 0.0 |
| C=CC1(N)CCON/C1=C\C | 40.0 ± 0.8 |
| C=CC(=N)/C(=C/C)NOCC | 46.4 ± 0.8 |
| C=CC(=N)CCON/C=C\C | 50.7 ± 0.8 |